Calculated reactions, lowest barriers found (gas phase, electronic energies; reactants and products apart; closed-shell steps only)

reaction, reaction energy, barrier (kcal/mol)
CC1(S)CCN1.NNCC=S -> CC1(SC=S)CCN1.CNN | -4.8 ± 0.8 | 69.5 ± 0.8
CC1[BH2-][OH+]CC1 -> CC1BOCC1.[H][H] | -14.9 ± 0.4 | 26.2 ± 0.4
CC1[BH2-][OH+]CC1 -> BOCCCC | -25.4 ± 0.4 | 41.3 ± 0.4
CC1[BH2-][OH+]CC1 -> CCC(C)BO | -43.1 ± 0.4 | 60.7 ± 0.5
CC1[BH2-][OH+]CC1 -> BO.C/C=C/C | -13.5 ± 0.4 | 62.9 ± 0.4
BN1CCCCC1(O)Br -> BN1CCCCC1=O.Br | 7.2 ± 0.7 | 21.6 ± 0.7
BN1CCCCC1(O)Br -> BN1CCCC=C1Br.O | 20.6 ± 0.7 | 79.2 ± 0.6
BN1CCCCC1(O)Br -> BN(CCCC)C(=O)Br | 4.3 ± 0.6 | 91.9 ± 0.6
CC(=N)C(N)=O.NC1(F)C2=C1C2 -> CC(=N)C(=N)O[C@@]12C[C@@H]1[C@]2(N)F | -45.9 ± 0.8 | 9.3 ± 0.8
CC(=N)C(N)=O.NC1(F)C2=C1C2 -> CC(=N)C(=N)O[C@@]12C[C@@H]1[C@@]2(N)F | -44.2 ± 0.8 | 11.4 ± 0.8
CC[C@@]1(C)CN[C@H]1N -> CCC(C)(C=N)CN | -7.2 ± 0.6 | 56.4 ± 0.6
CC[C@@]1(C)CN[C@H]1N -> CCC(C)CNC=N | -14.1 ± 0.6 | 90.9 ± 0.6
COCC(N)(F)Cl -> COCC(=N)F.Cl | 12.3 ± 0.5 | 29.8 ± 0.5
COCC(N)(F)Cl -> COCC(=N)Cl.F | 12.7 ± 0.5 | 46.3 ± 0.5
COCC(N)(F)Cl -> CO/C=C(\N)Cl.F | 18.2 ± 0.5 | 48.8 ± 0.5
COCC(N)(F)Cl -> COC(N)(F)CCl | -7.6 ± 0.5 | 52.8 ± 0.5
ClC(Cl)=C=C=NC1=CC1 -> C1=CC=1.N#CC=C(Cl)Cl | 6.9 ± 0.6 | 58.0 ± 0.7
ClC(Cl)=C=C=NC1=CC1 -> ClC(Cl)=C=CN=C1C=C1 | -6.4 ± 0.6 | 58.8 ± 0.7
C1=CCN=C1.SCN1C=C1Cl -> SCN1[C@@H]2N3C=C[C@H](C3)[C@@]21Cl | -46.6 ± 0.8 | 13.9 ± 0.8
C1=CCN=C1.SCN1C=C1Cl -> SCN1C[C@@]1(Cl)[C@@H]1C=CN=C1 | -64.2 ± 0.8 | 18.9 ± 0.9
C1=CCN=C1.SCN1C=C1Cl -> ClC1=CN1CSC1C=CCN1 | -9.9 ± 0.8 | 23.5 ± 0.8
C1=CCN=C1.SCN1C=C1Cl -> ClC1=CN1CSN1C=CCC1 | -3.3 ± 0.8 | 43.6 ± 2.1
CC[C@@](N)(S)[C@H](Br)[C@H](N)F -> CC[C@@]([NH3+])([S-])[C@H](Br)[C@H](N)F | 14.5 ± 0.7 | 29.4 ± 0.7
CC[C@@](N)(S)[C@H](Br)[C@H](N)F -> CCC(=N)[C@H](Br)[C@H](N)F.S | 14.5 ± 0.7 | 44.0 ± 0.7
CC[C@@](N)(S)[C@H](Br)[C@H](N)F -> CCC(N)=S.NC(F)CBr | 2.1 ± 0.7 | 70.1 ± 0.7
CN1O/C(=C/C(=O)C#N)S1 -> C/N=S1\OC(C#N)=CC1=O | -16.0 ± 0.7 | 24.4 ± 0.8
CN1O/C(=C/C(=O)C#N)S1 -> C/N=S1/OC(C#N)=CC1=O | -17.1 ± 0.7 | 30.4 ± 2.1
CN1O/C(=C/C(=O)C#N)S1 -> CN=S.N#CC(=O)C=C=O | -2.9 ± 2.1 | 31.8 ± 2.1
CCNC(C)(N)C=N -> CC/N=C(\C)C=N.N | 9.0 ± 0.6 | 55.5 ± 0.6
CCNC(C)(N)C=N -> CC/N=C(/C)C=N.N | 12.6 ± 0.6 | 65.2 ± 0.6
CCNC(C)(N)C=N -> CCNC(C)([NH3+])[C-]=N | 64.2 ± 0.6 | 66.0 ± 0.6
CCNC(C)(N)C=N -> C[C@@]1(N)NCC[C@@H]1N | -11.9 ± 0.6 | 87.8 ± 0.6
C[SiH2]NCC(C)F -> C=CCN[SiH2]C.F | 18.1 ± 0.5 | 58.9 ± 0.5
C[SiH2]NCC(C)F -> CC1CN1.C[SiH2]F | 5.3 ± 0.5 | 59.1 ± 0.5
C[SiH2]NCC(C)F -> C/C=C/N[SiH2]C.F | 10.7 ± 0.5 | 61.8 ± 0.5
C[SiH2]NCC(C)F -> CCCN[SiH](C)F | -54.5 ± 0.5 | 74.2 ± 0.5
C[SiH2]NCC(C)F -> C[Si@@H]1C[C@@H](F)CN1.[H][H] | 13.3 ± 0.5 | 74.9 ± 0.5
C[SiH2]NCC(C)F -> C[SiH2][NH2+]C[C-](C)F | 76.5 ± 0.5 | 77.5 ± 0.5
C[SiH2]NCC(C)F -> C[Si@@H]1NC[C@]1(C)F.[H][H] | 33.1 ± 0.5 | 81.5 ± 0.5
C[SiH2]NCC(C)F -> C.CC(F)CN=[SiH2] | 50.3 ± 0.5 | 85.1 ± 0.5